Computed reactant, transition state and product (electronic energies, gas phase; from a machine-learned potential, ±4 kJ/mol)

Clc1ccc(-c2ccco2)cc1.[CH2-]C#N → CC#N.Clc1ccc(-c2cc[c-]o2)cc1 (hydrogen transfer between molecules)

Reactant (Å):
C 1.6 -1.4 -1.7
C 0.2 -1.5 -1.7
C -0.2 -0.6 -0.7
O 0.9 -0.1 -0.1
C 2.0 -0.5 -0.7
C -1.5 -0.2 -0.1
C -1.5 0.8 0.8
C -2.7 1.2 1.4
C -3.9 0.6 0.9
Cl -5.4 1.1 1.6
C -3.9 -0.4 -0.0
C -2.7 -0.8 -0.6
H 2.3 -2.0 -2.4
H -0.5 -2.0 -2.3
H 3.0 -0.2 -0.4
H -0.6 1.3 1.2
H -2.8 2.0 2.1
H -4.8 -0.8 -0.4
H -2.6 -1.6 -1.3
C 4.9 0.6 0.6
C 3.9 1.5 1.0
N 3.0 2.2 1.4
H 5.3 -0.0 1.3
H 5.7 1.1 -0.0

Transition state (Å), 51 kJ/mol above it:
C 1.8 -1.5 -1.8
C 0.4 -1.6 -1.7
C -0.0 -0.7 -0.7
O 1.1 -0.2 -0.2
C 2.2 -0.6 -0.8
C -1.3 -0.3 -0.2
C -1.4 0.7 0.8
C -2.6 1.1 1.3
C -3.7 0.5 0.9
Cl -5.3 1.0 1.6
C -3.7 -0.5 -0.1
C -2.5 -0.9 -0.6
H 2.4 -2.1 -2.5
H -0.3 -2.2 -2.4
H 3.3 0.1 -0.1
H -0.4 1.1 1.1
H -2.6 1.9 2.1
H -4.6 -0.9 -0.4
H -2.5 -1.7 -1.4
C 4.1 0.9 0.7
C 3.3 1.9 1.2
N 2.6 2.7 1.7
H 4.5 0.2 1.4
H 4.9 1.3 0.0

Product (Å), at 14 kJ/mol:
C 1.8 -1.7 -2.0
C 0.4 -1.7 -1.9
C 0.1 -0.8 -0.9
O 1.3 -0.2 -0.5
C 2.4 -0.8 -1.2
C -1.1 -0.3 -0.4
C -1.1 0.7 0.6
C -2.3 1.1 1.2
C -3.5 0.5 0.8
Cl -5.0 1.1 1.5
C -3.5 -0.5 -0.2
C -2.4 -0.9 -0.8
H 2.4 -2.4 -2.7
H -0.3 -2.4 -2.4
H 3.4 0.5 0.3
H -0.2 1.1 0.9
H -2.3 1.9 1.9
H -4.5 -0.9 -0.5
H -2.4 -1.6 -1.5
C 3.7 1.1 1.2
C 2.6 1.9 1.7
N 1.8 2.6 2.1
H 4.0 0.3 1.9
H 4.6 1.7 0.9

Bond lengths, start to saddle to product (Å; atoms in order): C5-H15 1.09, 1.43, 2.17; H15-C20 2.35, 1.41, 1.10